Isomers, calculated energies in kcal/mol (electronic energies, gas phase; best shapes found; ±0.6 kcal/mol)

O=C1OCC1(Cl)NS  0
O=C1SNC1(Cl)CO  1
O=C(Cl)/C(CO)=[NH+]\[S-]  7
O[C@@]12OC[C@]1(Cl)NS2  25